Loss of methylamine, calculated barrier and reaction energy (gas phase, electronic energies; products apart; closed-shell steps only; machine-learned potential, ±0.03 eV)

barrier, reaction energy in eV
CNC(O)(O)CP → CN.O=C(O)CP: 1.49, -0.07
CN[C@@](C)(O)C(=N)[C@@H](N)[SiH3] → CC(=O)C(=N)C(N)[SiH3].CN: 1.67, 0.40
CCC1=CC(NC)NS1 → CCc1ccns1.CN: 2.01, -0.36
CNSC1=C(C)SCS1 → C=C1SCSC1=S.CN: 2.08, 0.41
C=C(C#N)C(C)(N)NC → C=C(C#N)C(C)=N.CN: 2.27, 0.64
CNC(O)(O)CP → CN.OC(O)=CP: 2.63, 0.82
CNC(C)(C)CSC → C=C(C)CSC.CN: 3.14, 0.77
CNC1(C(C)C)CC1 → CC(C)=C1CC1.CN: 3.27, 1.14
CCC(S)(Cl)C(=N)CN → CCC1(Cl)SC1=N.CN: 3.77, 1.22